Calculated reactions (gas phase, no zero-point energy; machine-learned potential, ±0.7 kcal/mol)

# CCC#CC(O)/N=C/CC
* CCC#N.CCC=C=CO, barrier 42.8 kcal/mol
* CCC#CC=O.CCC=N, barrier 44.9 kcal/mol
* CC/C=N/C1O/C1=C/CC, barrier 72.4 kcal/mol
* C#CCC.C/C=C\N=C/O, barrier 80.5 kcal/mol

# C/N=C/C(OC(=O)F)SC
* C/N=C/C(F)SC.O=C=O, barrier 46.9 kcal/mol
* CN=C=CSC.O=C(O)F, barrier 47.3 kcal/mol
* CSC1=CN(C)C(O)(F)O1, barrier 51.9 kcal/mol
* C/N=C1\O[C@@H](F)O[C@@H]1SC, barrier 75.0 kcal/mol